Computed reactions, easiest found (gas phase, electronic energies; reactants and products apart)

Start: CC1=C2C[C@H](C)[C@H](C1)N(C)O2

| product | barrier (kcal/mol) | reaction energy (kcal/mol) | kind |
|---|---|---|---|
| C[C@H]1CC(=O)[C@@]2(C)C[C@@H]1N2C | 12.4 ± 0.8 | -78.4 ± 0.8 | [1,3] shift of a group |

Start: C=C(C)SNS.CCP/C=C/N

| product | barrier (kcal/mol) | reaction energy (kcal/mol) | kind |
|---|---|---|---|
| CC/P=C/[C@H](N)C[C@@H](C)SNS | 32.1 ± 0.8 | -16.7 ± 0.9 | addition |
| C=C(CC(N)CPCC)SNS | 37.1 ± 0.8 | -16.2 ± 0.8 | addition |
| CCPC(C=N)C(C)(C)SNS | 39.9 ± 0.8 | -19.7 ± 0.8 | addition |
| C=C(CC(CN)PCC)SNS | 41.1 ± 0.8 | -13.7 ± 0.9 | addition |

Start: CCN(C)C12CN1N2

| product | barrier (kcal/mol) | reaction energy (kcal/mol) | kind |
|---|---|---|---|
| C=NC(=N)N(C)CC | 21.4 ± 0.6 | -59.5 ± 0.6 |  |
| CCN(C)C1=NNC1 | 35.6 ± 2.1 | -28.9 ± 0.6 |  |
| C=C(N=N)N(C)CC | 36.9 ± 2.1 | -29.0 ± 0.6 |  |
| C=N.CCN(C)C#N | 53.9 ± 0.6 | -40.8 ± 0.6 |  |
| CCN(C)C(=N)C=N | 61.2 ± 0.6 | -61.3 ± 0.6 |  |
| CCN(C)C12[CH-]N1[NH2+]2 | 65.4 ± 0.7 | 57.8 ± 0.6 | hydrogen shift |
| C=C.CNC12CN1N2 | 75.9 ± 0.6 | 22.3 ± 0.6 | loss of ethylene |

Start: C#CC(O)NS.ClC=C=C1CN1

| product | barrier (kcal/mol) | reaction energy (kcal/mol) | kind |
|---|---|---|---|
| C=C(/C(=C\Cl)C1=NC1)C(O)NS | 24.6 ± 0.9 | -65.8 ± 0.9 | addition |